Calculated barriers (electronic energies, gas phase; ±2 kJ/mol)

C=[C:1]1[C@@H:2]([Br:3])[C@:4]1(C)CC>>C=[C:1]=[CH:2][C:4](C)(CC)[Br:3]
broken C1–C4, C2–Br3; formed Br3–C4
barrier 185 kJ/mol

C=[C:1]1[C@@H](Br)[C@@:2]1(CC)[CH3:3]>>C=[CH:1]C(Br)[C:2](CC)=[CH2:3]
broken C1–C2, C3–H4; formed C1–H4
barrier 260 kJ/mol